Isomers by computed energy, eV (gas phase, electronic energies; best shapes found)

CC/C=C/C(C)C=C=O < C/C=C\[C@@H]1/C(=C/O)[C@@H]1C < CC/C=C1\C(=C/O)C1C < CC/C=C/C(C)C#CO < CC/C=C/C(C)=C\[C]O
0.00, 1.12 ± 0.02, 1.30 ± 0.02, 1.32 ± 0.02, 1.88 ± 0.02

CC1=NCC(CO)N1O < C[C@@H]1N2C[C@@H](CO2)N1O < CCN1CC(N=O)CO1 < CC1N2CC(CO2)[NH+]1[O-]
0.00, 1.85 ± 0.03, 2.45 ± 0.03, 2.52 ± 0.03

CCC1OC1=C=O < C/C=C\OC#CO < C=C/C=[O+]\[C-]=C\O
0.00, 0.74 ± 0.01, 1.71 ± 0.01

N=C(CC=O)C(=O)O < C=C(/N=C/O)C(=O)O < C=C(/N=C\O)C(=O)O < O=C(O)C1=NC(O)C1
0.00, 0.01 ± 0.02, 0.02 ± 0.02, 0.76 ± 0.02

CC(PC=O)C1=CSCC1 < CC1=C2CCSC2OCP1 < C=P/C(C)=C1/CCSC1O < C=CC1=C(C)PCOC1S < CC1PCOC=C1CC=S
0.00, 0.01 ± 0.03, 0.26 ± 0.03, 0.63 ± 0.03, 0.69 ± 0.03

[N-]=[N+]=NCc1ccc(F)cc1 < N=N/N=C\c1ccc(F)cc1 < C=C1C=CC(F)=CC1N=[N+]=[N-] < [N-]=[N+]=N[C@@]12C=CC(F)=C[C@@H]1C2
0.00, 0.50 ± 0.03, 1.27 ± 0.03, 1.51 ± 0.03